Loss of isocyanic acid, calculated (gas phase, electronic energies; products apart; closed-shell steps only; machine-learned potential)

reaction energy, barrier in kcal/mol
CCC(CC)C(=N)O → CCCCC.N=C=O: +6.3 ± 0.6, 87.1 ± 0.6
CC1(N=C=O)CN1 → CC1=NC1.N=C=O: +22.4 ± 0.5, 57.2 ± 0.5
C[C@@]1(F)C[C@@]1(N)ON=C=O → C=C(F)CC(N)=O.N=C=O: -68.7 ± 0.7, 23.9 ± 2.1
C=C(C)C(C)(OC)C(N)=O → COC(C)=C(C)C.N=C=O: +16.2 ± 0.7, 59.0 ± 0.7
CC1=CC[C@@](C)(C(N)=O)[C@H]1S → CC1=CC[C@H](C)[C@H]1S.N=C=O: +16.9 ± 0.8, 90.3 ± 0.8